Computed reactant, transition state and product (gas phase, electronic energies; ±0.6 kcal/mol)

BC1(O)CCCOC1 → [BH3-]C1CCOCC1=[OH+]

Reactant (Å):
B -0.14 -1.21 1.72
C 0.62 -0.16 0.84
O 1.89 0.10 1.43
C 0.79 -0.71 -0.59
C -0.52 -0.71 -1.37
C -1.16 0.67 -1.30
O -1.36 1.08 0.04
C -0.14 1.18 0.74
H -1.27 -1.47 1.48
H 0.43 -1.77 2.60
H 2.38 0.69 0.85
H 1.24 -1.71 -0.56
H 1.51 -0.06 -1.09
H -1.21 -1.44 -0.96
H -0.34 -0.97 -2.41
H -2.14 0.68 -1.77
H -0.52 1.40 -1.81
H -0.37 1.57 1.73
H 0.52 1.89 0.23

Transition state (Å), 24 kcal/mol above it:
B 0.13 -1.41 1.21
C 0.69 0.14 0.70
O 1.91 0.45 1.32
C 0.69 -0.74 -0.39
C -0.43 -0.65 -1.42
C -1.07 0.72 -1.34
O -1.46 1.02 -0.02
C -0.34 1.24 0.80
H -1.05 -1.33 1.37
H 0.93 -1.70 2.04
H 2.31 1.18 0.83
H 0.31 -2.25 0.32
H 1.64 -1.16 -0.70
H -1.18 -1.41 -1.23
H -0.01 -0.82 -2.41
H -1.97 0.76 -1.95
H -0.38 1.49 -1.71
H -0.70 1.34 1.82
H 0.16 2.18 0.52

Product (Å), at 15 kcal/mol:
B 0.09 -1.67 1.04
C 0.83 0.32 0.51
O 1.96 0.56 1.20
C 0.70 -0.57 -0.51
C -0.46 -0.43 -1.47
C -1.19 0.87 -1.22
O -1.45 1.06 0.17
C -0.26 1.28 0.88
H -1.09 -1.68 0.84
H 0.44 -1.23 2.09
H 2.64 -0.06 0.93
H 0.73 -2.62 0.67
H 1.58 -1.11 -0.84
H -1.14 -1.28 -1.38
H -0.07 -0.43 -2.49
H -2.16 0.89 -1.71
H -0.60 1.71 -1.59
H -0.49 1.18 1.94
H 0.13 2.28 0.70

Changing bonds at start, saddle and product (Å; atoms numbered as listed): B1–C2 1.57, 1.72, 2.19; C4–H12 1.09, 1.71, 2.37; B1–C4 2.53, 1.83, 2.00; B1–H12 2.71, 1.23, 1.20


C=CNO[C@@H](C)[C@H](C)F → CC(=O)C(C)F.CC=N

Reactant (Å):
C -2.62 -2.33 -1.28
C -1.62 -1.47 -1.46
N -0.42 -1.57 -0.71
O 0.21 -0.28 -0.70
C 0.09 0.28 0.60
C 1.00 -0.39 1.60
C 0.36 1.77 0.40
C 1.76 2.11 -0.04
F 0.11 2.39 1.62
H -3.51 -2.28 -1.89
H -2.56 -3.10 -0.52
H -1.66 -0.67 -2.19
H 0.25 -2.16 -1.18
H -0.95 0.18 0.93
H 0.94 0.11 2.56
H 0.70 -1.43 1.73
H 2.03 -0.37 1.25
H -0.37 2.16 -0.31
H 1.98 1.62 -0.99
H 1.86 3.18 -0.16
H 2.49 1.78 0.70

Transition state (Å), 25 kcal/mol above it:
C -2.13 -1.28 -0.30
C -1.52 -1.40 -1.54
N -0.35 -2.04 -1.54
O 0.80 -0.60 -0.91
C 0.30 -0.10 0.21
C 0.86 -0.68 1.49
C 0.22 1.43 0.13
C 1.56 2.11 0.22
F -0.58 1.89 1.17
H -3.01 -0.67 -0.17
H -1.87 -1.99 0.47
H -1.86 -0.80 -2.38
H 0.11 -1.97 -2.44
H -0.86 -0.35 0.22
H 0.38 -0.25 2.37
H 0.70 -1.76 1.49
H 1.93 -0.51 1.55
H -0.29 1.68 -0.81
H 2.20 1.75 -0.59
H 1.44 3.19 0.13
H 2.04 1.88 1.17

Product (Å), at -42 kcal/mol:
C -3.00 -0.46 0.12
C -1.98 -1.01 -0.81
N -1.29 -2.03 -0.52
O 1.47 -0.46 -1.49
C 1.31 -0.24 -0.31
C 1.68 -1.21 0.77
C 0.74 1.10 0.11
C 1.81 2.18 0.03
F 0.26 1.03 1.42
H -3.97 -0.40 -0.37
H -3.08 -1.10 1.00
H -1.84 -0.47 -1.75
H -0.64 -2.24 -1.27
H -2.73 0.55 0.44
H 0.76 -1.60 1.21
H 2.25 -2.03 0.34
H 2.23 -0.72 1.56
H -0.10 1.34 -0.53
H 2.17 2.25 -0.99
H 1.39 3.13 0.34
H 2.64 1.93 0.69

Changing bonds at start, saddle and product (Å; atoms numbered as listed): N3–O4 1.43, 1.94, 3.32; C5–H14 1.09, 1.19, 4.19; C1–H14 3.73, 1.66, 1.09